Hydrogen shift: 12 computed examples (gas phase, electronic energies; closed-shell steps only; from a machine-learned potential)

(reaction energy, barrier; kcal/mol)
- COC1=C(OC)NCC1 → COC1=[NH+][CH-]CC1OC: 31.3 ± 0.6, 61.1 ± 0.6
- C=C/C(Br)=C1/CC(C)=NO1 → C=C/C(Br)=C1/C=C(C)[N-][OH+]1: 52.1 ± 0.8, 82.2 ± 0.7
- CC1(N)C[SiH2]NC1=S → C[C@@]1(N)C[SiH]=[NH+][C@H]1[S-]: 61.2 ± 0.6, 74.5 ± 0.6
- C/C=C1\[C@@H](C)NC[C@H]1OC → C/C=C1/[C-](OC)C[NH2+]C1C: 63.5 ± 0.7, 71.8 ± 0.7
- CC(=O)Nc1ccc(N)cc1 → CC(=O)/N=C1\C=CC(N)=CC1: 32.9 ± 0.8, 83.3 ± 0.8
- CC#CC1=COCN1C → CC#C[C-]1COC=[N+]1C: 26.6 ± 0.6, 60.6 ± 0.7
- C[C@@]1([C@@H](F)Cl)COCC1=S → C[C@@]1([C@@H](F)Cl)C=[O+]C[C@H]1[S-]: 47.4 ± 2.1, 66.3 ± 0.7
- N=C1C=C=C(C(=O)CO)S[SiH2]1 → N=C1C=C/C(=C(\[O-])CO)[S+]=[SiH]1: -7.4 ± 0.8, 67.6 ± 2.1
- C=C1CSC=CO1 → C=C1[CH-][S+]=CCO1: 30.3 ± 0.5, 53.2 ± 0.5
- CC1C(=S)NCC=C1F → CC1=C([S-])[NH2+]CC=C1F: 26.1 ± 0.6, 74.5 ± 0.6
- N=CN1CCOC1=O → N=C[NH+]1C[CH-]OC1=O: 92.2 ± 0.6, 97.6 ± 0.6
- O[C@@H]1CSB2CN[C@H]1C2 → O[C@@H]1CS[B-]2=C[C@@H]1[NH2+]C2: 46.8 ± 0.6, 67.4 ± 0.6